Isomers by computed energy, kcal/mol (gas phase, no zero-point energy; best shapes found; machine-learned potential, ±0.6 kcal/mol)

| isomer | energy |
|---|---|
| CC1=CCSC1C | 0.0 |
| C/C=C(\C)C(C)=S | 11.6 |
| C/C=C(/C)C(C)=S | 15.4 |
| C=C/C(C)=C(/C)S | 16.7 |
| CC1=CCC1(C)S | 23.7 |

| isomer | energy |
|---|---|
| C[C@H]1NC(C)(C)C[C@@H]1O | 0.0 |
| CC(C=O)NC(C)(C)C | 7.8 |
| CCNC(C)(C)CC=O | 9.6 |
| C=C(C)C[C@H](O)[C@@H](C)N | 10.4 |
| C=CC(O)CC(C)(C)N | 14.8 |

| isomer | energy |
|---|---|
| C[C@H](N)[C@](C)(Br)/C(F)=N\O | 0.0 |
| C[C@@H]1NN(O)[C@@H](F)[C@@]1(C)Br | 11.8 |
| C[C@H](N)[C@](C)(Br)[C@H](F)N=O | 14.4 |

| isomer | energy |
|---|---|
| C=C1CSC(C)=C1C | 0.0 |
| CC1=C(C)[C@H]2C[C@H]2S1 | 11.0 |
| C=C/C=C(/C)C(C)=S | 21.0 |
| CC1=CCC=[S+][C-]1C | 31.3 |
| CC(=S)C(C)C1C=C1 | 57.2 |